Calculated reactions, lowest barriers found (gas phase, no zero-point energy; products apart; closed-shell steps only)

B[C@H]1C(=O)C[C@@H](C)[C@@H]1C
  BOC1=C[C@@H](C)[C@H](C)C1   ΔE = -19.3 ± 0.6 kcal/mol, barrier 6.3 ± 0.6 kcal/mol
  C[C@@H]1CBC(=O)C[C@H]1C   ΔE = -1.4 ± 0.6 kcal/mol, barrier 37.1 ± 0.7 kcal/mol
  C[C@@H]1[C@H](C#[O+])[BH2-]C[C@H]1C   ΔE = 16.0 ± 0.6 kcal/mol, barrier 39.9 ± 0.6 kcal/mol
  BC1=C(O)C[C@@H](C)[C@@H]1C   ΔE = -2.0 ± 0.6 kcal/mol, barrier 51.0 ± 0.6 kcal/mol
  C[C@H]1[C@H](C)C[C@]2(O)B[C@H]12   ΔE = 32.9 ± 0.6 kcal/mol, barrier 72.4 ± 0.7 kcal/mol
  B/C=C(\C)C(C)CC=O   ΔE = 17.5 ± 0.6 kcal/mol, barrier 77.8 ± 0.6 kcal/mol
  BC[C@@H](C)[C@H](C)C=C=O   ΔE = 24.2 ± 0.6 kcal/mol, barrier 78.4 ± 0.6 kcal/mol
  BC(=C=O)C(C)C(C)C   ΔE = 3.3 ± 0.6 kcal/mol, barrier 79.7 ± 0.7 kcal/mol
O=CP1C2=CC[C@H]2[C@@H]1F
  C=CC1=CC(F)P1C=O   ΔE = -28.9 ± 0.6 kcal/mol, barrier 21.8 ± 0.6 kcal/mol
  O=CP=C=CC/C=C/F   ΔE = -16.2 ± 0.6 kcal/mol, barrier 39.0 ± 2.1 kcal/mol
C=C(/N=C/C(=N)CCC)NS
  CCCC(=N)/C=N/C(C)=N\S   ΔE = -8.6 ± 0.8 kcal/mol, barrier 63.1 ± 0.8 kcal/mol
C=C=C=C(O)C(C)N
  CC#CC(=O)C(C)N   ΔE = -17.6 ± 0.6 kcal/mol, barrier 45.4 ± 0.6 kcal/mol
  C=CC#CO.C=CN   ΔE = 28.5 ± 0.6 kcal/mol, barrier 59.3 ± 0.6 kcal/mol
  CC#C[C@]1(O)N[C@H]1C   ΔE = 5.8 ± 0.6 kcal/mol, barrier 59.7 ± 0.6 kcal/mol
  C=C=C=C(O)C=C.N   ΔE = 15.4 ± 0.6 kcal/mol, barrier 74.0 ± 0.6 kcal/mol